Calculated reactions, lowest barriers found (gas phase, electronic energies)

O=C1OCC2CON1S2
  O=CC1COC([O-])=N[SH+]1   ΔE -41 ± 3 kJ/mol   barrier 151 ± 3 kJ/mol
  O=CC1CON(C=O)S1   ΔE 16 ± 3 kJ/mol   barrier 341 ± 3 kJ/mol
  O=C1OC=CCON1S   ΔE 34 ± 3 kJ/mol   barrier 342 ± 9 kJ/mol
  O=C1OC2CCON1S2   ΔE -3 ± 3 kJ/mol   barrier 359 ± 3 kJ/mol

COC([O-])(CC1CC1)CP(C)C
  [CH2-][C@H]1CO[C@@](CP(C)C)(OC)C1   ΔE 126 ± 4 kJ/mol   barrier 196 ± 4 kJ/mol  ([1,5] shift of a group)
  COC(O)([CH-]C1CC1)CP(C)C   ΔE 143 ± 4 kJ/mol   barrier 223 ± 4 kJ/mol  ([1,3] hydrogen shift)
  COC1(CP(C)C)C[CH-]CCO1   ΔE 128 ± 9 kJ/mol   barrier 268 ± 4 kJ/mol  ([1,4] shift of a group)
  C=C([CH2-])CC(O)(CP(C)C)OC   ΔE 34 ± 4 kJ/mol   barrier 277 ± 4 kJ/mol